Loss of ethane, calculated (gas phase, no zero-point energy; closed-shell steps only; machine-learned potential)

barrier in kJ/mol
C/C=C(/CC)C(F)CC>>C=C/C(=C/F)CC.CC  322 ± 3
CCC(=O)CC(CC)CC>>CC.CCC(C=C=O)CC  370 ± 2
C=CCCCC(=O)CC>>C=CCCC=C=O.CC  390 ± 2
CCC/C(=C\O)C(C)C>>C=C(C=O)C(C)C.CC  285 ± 2
CCC(C)/C(O)=C(/N)O>>C/C=C(/O)C(N)=O.CC  277 ± 3
CCOCCCCl>>CC.O=CCCCl  373 ± 9